Loss of ammonia: 6 computed examples (gas phase, no zero-point energy; products apart; closed-shell steps only; machine-learned potential, ±0.6 kcal/mol)

(barrier, reaction energy; kcal/mol)
CC[C@H](N)[C@@H](C)CCl → CC/C=C(/C)CCl.N: 69.3, 14.4
NC(O)(CO)CS → N.O=C(CO)CS: 38.0, 10.5
CN(C)[C@](C)(CO)[C@@](C)(N)O → CC(=O)C(C)(CO)N(C)C.N: 37.2, 4.8
C=C1C=NCC1(C)N → C=C1C=NCC1=C.N: 74.1, 15.2
CCC(N)(N)C[SiH2]C → CCC(=N)C[SiH2]C.N: 56.7, 9.4
CC(/C(O)=C/OCN)C(N)N → CC(=C/N)/C(O)=C/OCN.N: 72.7, 8.5